Lowest calculated barriers found (gas phase, electronic energies; reactants and products apart; closed-shell steps only)

Reactions of O=CC1=C=COCC1
- C=C.O=CC#CC=O: ΔE = +14.8 ± 0.3 kcal/mol; barrier 38.1 ± 0.3 kcal/mol
- C#CC(=C)C=O.C=O: ΔE = +9.9 ± 0.3 kcal/mol; barrier 41.8 ± 0.4 kcal/mol
- C#CC(C=O)CC=O: ΔE = -17.9 ± 0.3 kcal/mol; barrier 58.2 ± 0.3 kcal/mol
- C#CC(=C=O)CCO: ΔE = -9.3 ± 0.3 kcal/mol; barrier 72.0 ± 0.3 kcal/mol

Reactions of C=C(C=O)NP.OC1CC=N1
- O=C=C(C[C@H]1C[C@H](O)N1)NP: ΔE = -8.8 ± 0.8 kcal/mol; barrier 42.4 ± 0.8 kcal/mol
- C=C(NP)[C@H](O)N1C=C[C@@H]1O: ΔE = +2.4 ± 0.8 kcal/mol; barrier 43.4 ± 0.8 kcal/mol
- C=C(NP)[C@H](O)[C@H]1CC(O)=N1: ΔE = -24.2 ± 0.8 kcal/mol; barrier 46.3 ± 0.8 kcal/mol

Reactions of C=C[C@](N)(O)[C@](C)(F)Cl
- C=CC(=O)C(C)(F)Cl.N: ΔE = +9.5 ± 0.6 kcal/mol; barrier 37.6 ± 0.6 kcal/mol
- C=CC(=N)C(C)(F)Cl.O: ΔE = +12.9 ± 0.6 kcal/mol; barrier 63.0 ± 0.7 kcal/mol
- C=C.CC(F)(Cl)C(N)=O: ΔE = +2.1 ± 0.6 kcal/mol; barrier 78.0 ± 0.6 kcal/mol

Reactions of CB1CN=C1NO
- C[B-]1=NC/C1=[NH+]\O: ΔE = +3.8 ± 0.5 kcal/mol; barrier 44.0 ± 0.5 kcal/mol
- C=B/C(=N\C)NO: ΔE = +20.4 ± 0.5 kcal/mol; barrier 53.9 ± 0.5 kcal/mol
- CB1CN1/C=[NH+]/[O-]: ΔE = -3.8 ± 0.5 kcal/mol; barrier 57.6 ± 0.5 kcal/mol
- CB(O)CN=C=N: ΔE = -89.9 ± 0.5 kcal/mol; barrier 59.5 ± 2.1 kcal/mol